Computed reactions, easiest found (gas phase, electronic energies; products apart; closed-shell steps only; from a machine-learned potential)

From C=C(O)C1(OC)CC1=O

| product | barrier (kcal/mol) | reaction energy (kcal/mol) |
|---|---|---|
| COC1=C(O)CC(=O)C1 | 28.6 ± 0.4 | -44.8 ± 0.4 |
| C=C=O.COC1=C(O)C1 | 54.5 ± 0.4 | 40.9 ± 0.4 |
| C/C(O)=C1/CC1=O.C=O | 55.2 ± 0.4 | 9.2 ± 0.4 |

From C/C(Cl)=C\CC[SiH3]

| product | barrier (kcal/mol) | reaction energy (kcal/mol) |
|---|---|---|
| C=CC(C)Cl.C=[SiH2] | 65.9 ± 0.5 | 42.8 ± 0.5 |
| CC#CCC[SiH3].Cl | 68.2 ± 0.5 | 28.2 ± 0.5 |
| C=C=CCC[SiH3].Cl | 69.2 ± 0.5 | 31.6 ± 0.5 |
| C[C@@H](Cl)[C@H]1CC[SiH2]1 | 71.2 ± 0.5 | -6.1 ± 0.5 |
| C=CC(=C)Cl.C[SiH3] | 73.8 ± 2.1 | 19.6 ± 0.5 |

From C[C@@H]1C[C@]12C[C@]2(F)C#N

| product | barrier (kcal/mol) | reaction energy (kcal/mol) |
|---|---|---|
| C=C(C#N)[C@@]1(F)C[C@H]1C | 66.8 ± 0.6 | -16.2 ± 0.6 |
| CC1=C(CC(F)=C=N)C1 | 69.7 ± 0.7 | 38.4 ± 0.6 |
| CC1C=C1CC(F)=C=N | 79.6 ± 0.7 | 41.7 ± 0.6 |
| C[C@@H]1C[C@]12C=C2C#N.F | 82.2 ± 0.6 | 35.6 ± 0.6 |
| C[C@@H]1C=C1C[C@H](F)C#N | 83.8 ± 2.1 | 11.2 ± 0.6 |
| CC(C)C1=CC1(F)C#N | 88.1 ± 2.1 | 0.5 ± 0.6 |
| C[C@@H]1C[C@]2(F)C[C@]12C#N | 90.7 ± 0.7 | -12.9 ± 0.6 |